Hydrogen shift: 12 computed examples (gas phase, no zero-point energy; closed-shell steps only)

(barrier, reaction energy; kcal/mol)
CC1=[NH+]C[BH-](C(=O)O)O1 | CC1NCB(C(=O)O)O1 | 49 ± 1 | -1 ± 1
CC1=CSCC(N)=C1C | CC1=C(N)[CH-][S+]=CC1C | 55 ± 1 | 29 ± 1
CCC1C=CN(CO)N1 | CCC1CC=[N+](CO)[N-]1 | 55 ± 1 | 10 ± 1
CCC1=CC=CN(C=O)C1 | CCC1=CCC=[N+](C=O)[CH-]1 | 61 ± 1 | 35 ± 1
COC1(C)NOCC(O)=C1C | COC1(C)[NH2+]OC=C(O)[C-]1C | 62 ± 1 | 57 ± 1
ClC1=C(Cl)OCO1 | ClC1=[O+][CH-]OC1Cl | 68 ± 1 | 32 ± 1
C[C@@]12C[C@@H]1NCN2 | C[C@@]12[CH-][C@@H]1NC[NH2+]2 | 68 ± 1 | 62 ± 1
C[C@@H]1NOC[C@@H](F)O1 | C[C@@H]1[NH2+]O[CH-][C@@H](F)O1 | 71 ± 1 | 70 ± 1
COC1(CCl)CC=NO1 | COC1(CCl)C=C[N-][OH+]1 | 76 ± 1 | 52 ± 1
CN1CCC1C(C)(C)Br | C[NH+]1C[CH-]C1C(C)(C)Br | 76 ± 1 | 63 ± 1
Nc1ccc(C2COCO2)cc1 | N=C1C=CC(C2COCO2)=CC1 | 81 ± 1 | 27 ± 1
O=C1C(=S)NC2CSC=C12 | O=C1C([S-])=N[C@@H]2C[S+]=C[C@H]12 | 99 ± 1 | 44 ± 2